[4+2] cycloaddition: 6 computed examples (gas phase, no zero-point energy; relative to separate molecules; machine-learned potential, ±0.8 kcal/mol)

reaction energy in kcal/mol
C=CC(=O)PF.SC1CN=C1Cl | FPC1=CCN2C[C@@H](S)[C@]2(Cl)O1 | -23
FC1=NNN1.S=C/C=C/Cl | F[C@@]12NNN1[C@H](Cl)C=CS2 | -29
Cc1ncnoc1=O.Sc1ccco1 | C[C@@]12N=CN(OC1=O)[C@@H]1OC(S)=C[C@@H]12 | -8
C=C(C)C#N.CNC(=S)N=O | CNC1(N=O)N=C=C(C)CS1 | 28
C=CC(=O)PF.SC1CN=C1Cl | FPC1=CC[C@@]2(Cl)[C@@H](S)CN2O1 | 8
FC1=NNN1.S=C/C=C/Cl | F[C@@]12NNN1SC=C[C@H]2Cl | -24